Calculated barriers (gas phase, no zero-point energy; closed-shell steps only)

CO/C(=C/O)C(C)=C=O

| product | barrier (kJ/mol) |
|---|---|
| CO/C(C=O)=C(\C)C=O | 128 ± 2 |
| C/C=C(/C=O)OC.[C-]#[O+] | 157 ± 2 |
| COC1=C(C)C(=O)OC1 | 162 ± 2 |
| COC1=COC(=O)C1C | 198 ± 2 |

C[C@H](O)[C@]1(C)CPOCO1

| product | barrier (kJ/mol) |
|---|---|
| CO[C@@](C)(CP=O)[C@H](C)O | 261 ± 3 |
| C[C@H](O)[C@](C)(CP)OC=O | 319 ± 3 |
| C=CC1(C)CPOCO1.O | 321 ± 3 |

N[C@]1(C=O)NS[C@@H]1Cl

| product | barrier (kJ/mol) |
|---|---|
| N=C(N)C=O.S=CCl | 165 ± 9 |
| N[C@](Cl)(C=O)[C@@H]1NS1 | 217 ± 2 |
| N=C(C=O)C(Cl)SN | 228 ± 2 |

C[C@]1(O)CC[C@](N)(Br)CN1

| product | barrier (kJ/mol) |
|---|---|
| CC(=O)CCC(N)(Br)CN | 186 ± 3 |
| CC1=NCC(N)(Br)CC1.O | 218 ± 3 |
| C.NC1(Br)CCC(=O)NC1 | 348 ± 3 |

CC(C=O)(CC=S)C1=CC1

| product | barrier (kJ/mol) |
|---|---|
| C[C@]1(C=O)C[C@@H](S)C12C=C2 | 125 ± 3 |
| CC(C=O)(/C=C/S)C1=CC1 | 247 ± 3 |
| C/C(=C\C=S)C1=CC1.C=O | 317 ± 3 |

CNOC1=CC1

| product | barrier (kJ/mol) |
|---|---|
| C=N.O=C1CC1 | 109 ± 2 |
| CNCC=C=O | 118 ± 9 |